Computed reactions and their energies (gas phase, electronic energies; products apart; closed-shell steps only; ±2 kJ/mol)

reaction, reaction energy (kJ/mol)
CSNC(N)=O >> CS/N=C(\N)O  +57
CSNC(N)=O >> C=S.N=C(N)O  +136
CSNC(N)=O >> CSNC(=N)O  +65
CSNC(N)=O >> CSN=C=O.N  +109
CSNC(N)=O >> CSN.N=C=O  +100
CSNC(N)=O >> CSOC(=N)N  +104
CSNC(N)=O >> C=S.NC(N)=O  +74
CCP(OC)C(C)N >> C=CP(CC)OC.N  +64
CCP(OC)C(C)N >> CC=P(N)(CC)OC  +22
C=CCC(=C=O)[Si-]=[SH+] >> C=CCC=C=O.[Si-]#[S+]  +37
C=CCC(=C=O)[Si-]=[SH+] >> C=C1CC(=C=O)[SiH]1S  -30
C/C=C(\C)C(C#N)CC >> C/C=C(\C)C1(CC)C=N1  +176
CC(C=O)C1(C)CC1 >> C/C=C(/C)CCC=O  -25
CC(C=O)C1(C)CC1 >> C=C(C)CO/C=C/C  +46
CC(C=O)C1(C)CC1 >> C/C=C/O.C=C1CC1  +191
CC(C=O)C1(C)CC1 >> C/C(=C/O)C1(C)CC1  +25
CC(C=O)C1(C)CC1 >> C/C=C/O.CC1=CC1  +238
CC(C=O)C1(C)CC1 >> C=CC1(C)CC1.C=O  +131
CC(C=O)C1(C)CC1 >> C=C(CC)C(C)C=O  -22
COCC(C)OC=N >> C/C=C\OC.NC=O  +11
COCC(C)OC=N >> C=CCOC.NC=O  +31
COCC(C)OC=N >> C=CCOC.N=CO  +76
COCC(C)OC=N >> C=C(C)OC=N.CO  +70
COCC(C)OC=N >> CCCOC.N=C=O  -30
CCOC(F)C=C(C)C >> CC(C)/C=C/F.CC=O  +62
CCOC(F)C=C(C)C >> CC(C)/C=C\F.CC=O  +61
CCOC(F)C=C(C)C >> C=C(C)/C=C/F.CCO  +96
CCOC(F)C=C(C)C >> CC(C)=CCF.CC=O  +58
C=C(C)C(C)CC=N >> C=C1CNCCC1C  -29
C=C(C)C(C)CC=N >> C=C1C[C@@H](N)C[C@H]1C  -43
C=C(C)C(C)CC=N >> CC1CC=NC1(C)C  -74
C=C(C)C(C)CC=N >> C=C=N.CC=C(C)C  +117
C=C(C)C(C)CC=N >> CC1C=CNC1(C)C  -47
C=C(C)C(C)CC=N >> C#N.C=C(C)C(C)C  +38